Calculated reaction path (gas phase, no zero-point energy; machine-learned potential, ±1.9 kJ/mol)

CC(Br)C(=N)C[SiH3] → C=C(N[SiH3])C(C)Br ([1,3] shift of a group)

Reactant (Å):
C -2.3 -0.8 0.5
C -1.3 0.1 -0.0
Br -2.0 2.0 0.0
C 0.1 0.2 0.7
N 0.2 -0.4 1.8
C 1.2 0.9 -0.1
Si 2.2 -0.3 -1.1
H -3.2 -0.8 0.0
H -2.4 -0.6 1.6
H -1.8 -1.8 0.5
H -1.1 -0.0 -1.1
H 1.1 -0.3 2.1
H 0.8 1.7 -0.7
H 1.8 1.4 0.7
H 1.3 -0.9 -2.1
H 2.8 -1.3 -0.3
H 3.2 0.5 -1.9

Transition state (Å), 212 kJ/mol above it:
C -2.0 -0.8 -0.1
C -1.2 0.5 -0.3
Br -2.2 1.9 0.5
C 0.2 0.5 0.5
N 0.4 -0.5 1.4
C 1.1 1.4 0.0
Si 1.7 -0.8 -0.2
H -2.9 -0.7 -0.6
H -2.1 -1.0 1.0
H -1.4 -1.6 -0.5
H -1.1 0.7 -1.3
H 1.1 -0.2 2.0
H 0.9 2.0 -0.8
H 2.0 1.6 0.6
H 0.8 -1.9 -0.7
H 2.7 -1.1 0.7
H 2.4 -0.4 -1.5

Product (Å), at -42 kJ/mol:
C -2.2 -0.3 -0.4
C -1.2 0.9 -0.1
Br -1.7 1.6 1.7
C 0.2 0.5 -0.1
N 0.6 -0.5 0.8
C 1.0 1.1 -1.0
Si 2.1 -1.3 0.8
H -3.2 0.1 -0.5
H -2.1 -1.1 0.3
H -1.9 -0.6 -1.4
H -1.4 1.7 -0.8
H -0.0 -0.5 1.6
H 0.7 1.8 -1.7
H 2.1 0.8 -1.1
H 2.3 -1.9 -0.5
H 2.0 -2.3 1.9
H 3.2 -0.4 1.1

Bond lengths, start to saddle to product (Å; atoms in order): C6–Si7 1.88, 2.28, 3.15; N5–Si7 3.52, 2.09, 1.72


C[C@@H]1O[C@](C)(O)[C@@H](C)C1=O → CC(=O)[C@@H](C)C(=O)[C@H](C)O

Reactant (Å):
C 1.9 -1.1 -1.8
C 1.5 -0.2 -0.6
O 0.7 -0.9 0.4
C -0.7 -0.5 0.3
C -1.3 -0.8 1.6
O -1.3 -1.2 -0.8
C -0.7 1.0 -0.1
C -0.4 2.0 1.0
C 0.6 1.0 -1.0
O 0.8 1.8 -1.9
H 2.4 -0.5 -2.5
H 1.0 -1.5 -2.3
H 2.5 -1.9 -1.4
H 2.4 0.2 -0.1
H -0.8 -0.3 2.4
H -2.4 -0.5 1.6
H -1.2 -1.9 1.8
H -1.2 -2.1 -0.6
H -1.5 1.2 -0.7
H 0.5 1.7 1.6
H -0.3 3.0 0.6
H -1.3 2.0 1.7

Transition state (Å), 181 kJ/mol above it:
C 1.9 -1.1 -1.9
C 1.4 -0.4 -0.7
O 0.6 -1.2 0.2
C -1.0 -0.5 0.3
C -1.4 -0.7 1.8
O -1.5 -1.3 -0.6
C -0.7 0.9 -0.1
C -0.4 2.0 0.9
C 0.5 0.8 -1.1
O 0.8 1.6 -1.9
H 2.5 -0.4 -2.5
H 1.1 -1.5 -2.4
H 2.6 -1.9 -1.6
H 2.2 0.0 -0.1
H -0.7 -0.2 2.5
H -2.4 -0.4 1.9
H -1.4 -1.8 2.0
H -0.3 -1.7 -0.5
H -1.6 1.2 -0.7
H 0.5 1.7 1.5
H -0.2 2.9 0.5
H -1.3 2.1 1.6

Product (Å), at 29 kJ/mol:
C 2.0 -0.9 -2.0
C 1.7 -0.2 -0.8
O 1.5 -1.0 0.4
C -1.4 -0.5 0.3
C -2.4 -0.5 1.4
O -1.1 -1.4 -0.5
C -0.6 0.9 0.0
C -0.1 1.5 1.3
C 0.4 0.7 -1.0
O 0.4 1.4 -2.0
H 2.1 -0.3 -2.9
H 1.2 -1.7 -2.2
H 3.0 -1.5 -1.8
H 2.5 0.5 -0.5
H -1.9 -0.6 2.3
H -3.0 0.4 1.4
H -3.0 -1.4 1.2
H 0.9 -1.7 0.1
H -1.4 1.5 -0.4
H 0.6 0.8 1.8
H 0.4 2.4 1.1
H -0.9 1.7 2.0

Bond lengths, start to saddle to product (Å; atoms in order): O3–C4 1.42, 1.76, 2.93; O6–H18 0.96, 1.27, 2.16; O3–H18 2.49, 1.19, 0.96